Calculated reactions, lowest barriers found (gas phase, no zero-point energy; reactants and products apart; closed-shell steps only)

CN1SCONC1(C)S
→ CN1SCO[NH2+]C1(C)[S-]: Ea = 1.29 ± 0.03 eV   reaction energy 0.78 ± 0.03 eV  ([1,3] hydrogen shift)
→ CNSCONC(C)=S: Ea = 1.52 ± 0.03 eV   reaction energy -0.03 ± 0.03 eV
→ CN1SCOC1(C)NS: Ea = 1.61 ± 0.03 eV   reaction energy -1.13 ± 0.03 eV
→ C[NH+]1SCONC1(C)[S-]: Ea = 1.71 ± 0.03 eV   reaction energy 0.82 ± 0.03 eV  ([1,3] hydrogen shift)
→ CNSCO/N=C(/C)S: Ea = 2.44 ± 0.03 eV   reaction energy -0.24 ± 0.03 eV
→ C=NC(C)(S)NOCS: Ea = 2.63 ± 0.09 eV   reaction energy 0.14 ± 0.03 eV
→ C=C1NOCSN1C.S: Ea = 3.02 ± 0.03 eV   reaction energy 0.98 ± 0.03 eV  (loss of hydrogen sulfide)

BrCCCCBr.C=COC(F)=S
→ FC(=S)OC(CBr)CCCCBr: Ea = 3.03 ± 0.04 eV   reaction energy -1.12 ± 0.04 eV
→ C=COC(=S)C(Br)CCCBr.F: Ea = 3.39 ± 0.04 eV   reaction energy -0.34 ± 0.04 eV
→ C=CC(CBr)CCBr.OC(F)=S: Ea = 3.45 ± 0.04 eV   reaction energy -0.33 ± 0.04 eV

C=C/C(=C\O)C(=C)[SiH3]
→ C=C([SiH3])/C(C=O)=C/C: Ea = 1.05 ± 0.03 eV   reaction energy -0.40 ± 0.02 eV  ([1,5] hydrogen shift)
→ C=C([SiH2-])/C(C=[OH+])=C\C: Ea = 2.16 ± 0.09 eV   reaction energy 1.85 ± 0.09 eV  ([1,5] hydrogen shift)